Calculated start, saddle point and product (gas phase, no zero-point energy; ±0.2 kcal/mol)

[O-]CF → C=O.[F-] (dissociation)

Reactant (Å):
C 0.039 -0.097 -0.095
O 0.367 -0.981 0.741
H -0.978 -0.149 -0.542
H 0.785 0.207 -0.861
F -0.141 1.371 0.548

Transition state (Å), 5.5 kcal/mol above it:
C 0.205 -0.395 0.090
O 0.482 -1.206 0.958
H -0.805 -0.062 -0.163
H 0.989 0.107 -0.493
F -0.799 1.905 -0.601

Product (Å), at 4.0 kcal/mol:
C 0.429 -0.223 0.129
O 0.640 -1.129 0.919
H -0.557 0.270 -0.086
H 1.296 0.172 -0.451
F -1.735 1.260 -0.720

Changing bonds at start, saddle and product (Å; atoms numbered as listed): C1–F5 1.61, 2.60, 2.76